[1,3] shift of a group, calculated barrier and reaction energy (gas phase, electronic energies; closed-shell steps only; machine-learned potential)

(barrier, reaction energy; kJ/mol)
- C=NC(C)(C=N)OCF → C/C(C=N)=N\COCF: 235 ± 3, -14 ± 3
- C=CSC(C)(C)OC#N → C=CSC(C)(C)N=C=O: 111 ± 3, -96 ± 3
- C=N[C@]1(Br)C[C@@H](C)N1 → CC1C/C(=N/CBr)N1: 81 ± 2, -51 ± 2
- CN(O)C(Cl)=C=O → C/N=C(/Cl)C(=O)O: 142 ± 2, -278 ± 2
- CC1SN(C)C=C1N(N)O → C[C@H]1SN(C)[C@H](O)/C1=N/N: 114 ± 3, -161 ± 3
- C=C1C2N=CCN1CN2 → C=C1C2CN1CNC=N2: 288 ± 9, 37 ± 3
- N/C=C(/SN)C(=O)F → NC(N)C(=S)C(=O)F: 225 ± 2, 45 ± 2
- C=CC(C)(C)BC → CBCC=C(C)C: 16 ± 2, -23 ± 2
- O=[N+]([O-])CCl → C=[N+]([O-])OCl: 331 ± 9, 225 ± 2
- FC1=CSCC1 → FC1(C=S)CC1: 262 ± 9, 90 ± 2